Computed reactions, easiest found (electronic energies, gas phase)

{
 "reactant": "CC1=C(C)C(O)=C(N)NC1",
 "reactions_kcal_mol": [
  {
   "product": "CC1=C(O)C(N)=NCC1C",
   "reaction_energy": -11.9,
   "barrier": 41.7,
   "error": 0.7,
   "type": "[1,5] hydrogen shift"
  },
  {
   "product": "CC1=C(C)C(O)=C([NH-])[NH2+]C1",
   "reaction_energy": 36.0,
   "barrier": 53.7,
   "error": 0.7,
   "type": "[1,3] hydrogen shift"
  },
  {
   "product": "CC1=C(C)C(O)=C([NH3+])[N-]C1",
   "reaction_energy": 44.1,
   "barrier": 58.3,
   "error": 0.7,
   "type": "[1,3] hydrogen shift"
  },
  {
   "product": "CC1=C(O)[C-](N)[NH+]=CC1C",
   "reaction_energy": 23.5,
   "barrier": 77.4,
   "error": 2.1,
   "type": "[1,2] hydrogen shift"
  },
  {
   "product": "C=C1[C@]2(C)CN[C@@H](N)[C@]12O",
   "reaction_energy": 28.0,
   "barrier": 107.6,
   "error": 2.1
  }
 ]
}